Partners for C/C=C\[SiH3]: lowest computed barriers found (gas phase, electronic energies; reactants and products apart; ±0.6 kcal/mol)

| partner | products | barrier (kcal/mol) | reaction energy (kcal/mol) |
|---|---|---|---|
| performic acid | C[C@@H]1O[C@@H]1[SiH3].O=CO | 16 | -47 |
| pyridine | C[C@@H]1[C@H]([SiH3])[C@H]2C=C[C@@H]1N=C2 | 29 | -2 |
| aniline | C[C@@H]1[C@H]([SiH3])[C@H]2C=C[C@@H]1C(N)=C2 | 34 | +4 |
| trimethylamine | C=CC[SiH3].CN(C)C | 39 | 0 |
| methyl vinyl ether | C=C[C@@H]([SiH3])[C@H](C)OC | 41 | -21 |